Isomers, calculated energies in kcal/mol (gas phase, no zero-point energy; best shapes found; machine-learned potential, ±0.6 kcal/mol)

| isomer | energy |
|---|---|
| O=C1C[C@]2(F)CCO[C@H]12 | 0 |
| O=C1[C@H]2C[C@]1(F)CCO2 | 6 |
| O=C1C=CC1(F)CCO | 10 |
| O=CCC1(F)CC=C1O | 11 |
| C=C[C@@]1(F)C[C@@H](O)C1=O | 13 |
| C=COCCC(F)=C=O | 31 |
| O[C@]12[C]OCC[C@@]1(F)C2 | 59 |

---

| isomer | energy |
|---|---|
| CC1=C(S)OCC1(C)C | 0 |
| CC(=C=S)C(C)(C)CO | 14 |
| CC1(C)[C@H](O)[C@]1(C)C=S | 19 |
| C[C@]1(CO)C[C@]1(C)C=S | 19 |